Easiest reactions found, calculated (electronic energies, gas phase; products apart; ±2 kJ/mol)

Start: CC=C=C(S)OC#N
* CC(C#CS)N=C=O, activation energy 72 kJ/mol, ΔE = -114 kJ/mol
* CC=C=C=S.N=C=O, activation energy 106 kJ/mol, ΔE = -71 kJ/mol
* C/C=C\C(=S)OC#N, activation energy 180 kJ/mol, ΔE = -105 kJ/mol